Lowest calculated barriers found (electronic energies, gas phase; products apart; closed-shell steps only; machine-learned potential)

{"reactant": "C=CC1CCCCC1", "reactions_kj_mol": [{"product": "C=CCCC/C=C\\C", "barrier": 272, "reaction_energy": 89, "error": 2}, {"product": "CCC1CC=CCC1", "barrier": 300, "reaction_energy": -7, "error": 8}, {"product": "C[C@H]1[C@H]2CCCC[C@@H]12", "barrier": 365, "reaction_energy": 43, "error": 9}, {"product": "C[C@H]1[C@H]2CC[C@@H]1CC2", "barrier": 404, "reaction_energy": -36, "error": 2}, {"product": "C1CC[C@@H]2C[C@@H]2CC1", "barrier": 434, "reaction_energy": 37, "error": 8}, {"product": "C=CCCC/C=C/C", "barrier": 451, "reaction_energy": 84, "error": 1}, {"product": "C1CC2CCC1CC2", "barrier": 485, "reaction_energy": -53, "error": 2}, {"product": "C1C[C@@H]2CC[C@H](C1)C2", "barrier": 488, "reaction_energy": -58, "error": 2}]}


{"reactant": "N=C1CC(=O)CCN1", "reactions_kj_mol": [{"product": "NC1=NCCC(=O)C1", "barrier": 185, "reaction_energy": -7, "error": 2, "type": "[1,3] hydrogen shift"}, {"product": "N=C1C=C(O)CCN1", "barrier": 271, "reaction_energy": 16, "error": 2, "type": "[1,3] hydrogen shift"}, {"product": "C=NC(=N)CC(=C)O", "barrier": 276, "reaction_energy": 128, "error": 2}, {"product": "NC1=[NH+]CC=C([O-])C1", "barrier": 303, "reaction_energy": 146, "error": 2, "type": "[1,5] hydrogen shift"}, {"product": "NC1=CC(=O)CCN1", "barrier": 304, "reaction_energy": -13, "error": 2, "type": "[1,3] hydrogen shift"}, {"product": "C=C(N)NCC=C=O", "barrier": 315, "reaction_energy": 133, "error": 2}, {"product": "N=C1CC2(O)CCN12", "barrier": 375, "reaction_energy": 176, "error": 2}]}


{"reactant": "C=CC(C)(CC)OCC", "reactions_kj_mol": [{"product": "C/C=C(\\C)CC.CC=O", "barrier": 188, "reaction_energy": 15, "error": 2, "type": "loss of acetaldehyde"}, {"product": "C/C=C(/C)CC.CC=O", "barrier": 209, "reaction_energy": 15, "error": 2, "type": "loss of acetaldehyde"}, {"product": "C=C/C(C)=C\\C.CCO", "barrier": 287, "reaction_energy": 54, "error": 2, "type": "loss of ethanol"}, {"product": "C=C.C=CC(C)(O)CC", "barrier": 296, "reaction_energy": 69, "error": 2, "type": "loss of ethylene"}, {"product": "CCCC(C)C(=O)CC", "barrier": 366, "reaction_energy": -102, "error": 2}, {"product": "CC[C@@]1(C)OCC[C@@H]1C", "barrier": 387, "reaction_energy": -82, "error": 2}, {"product": "C=C.C=C(CC)OCC", "barrier": 428, "reaction_energy": 86, "error": 8, "type": "loss of ethylene"}, {"product": "CCOC1(C)CCCC1", "barrier": 450, "reaction_energy": -68, "error": 2}]}


{"reactant": "OCC[C@H]1CC[C@@H]([SiH3])CC1", "reactions_kj_mol": [{"product": "C=C[C@H]1CC[C@@H]([SiH3])CC1.O", "barrier": 317, "reaction_energy": 47, "error": 3, "type": "loss of water"}, {"product": "C=O.C[C@H]1CC[C@@H]([SiH3])CC1", "barrier": 385, "reaction_energy": 74, "error": 3, "type": "loss of formaldehyde"}, {"product": "CCC(C/C=C\\[SiH3])CCO", "barrier": 389, "reaction_energy": 83, "error": 9}]}